Calculated relative energies of isomers, kcal/mol (gas phase, electronic energies; best shapes found; ±0.6 kcal/mol)

C[C@@]12N[C@@H](Br)[C@@H]1SCO2 < C/C(=C/C(=N)Br)OCS < CC1(OCS)CC(Br)=N1 < CC1(OCS)C=C(Br)N1 < C[C@@]1(OCS)[C@@H]2[C@@H](Br)N21
0.0, 14.9, 21.7, 32.1, 50.1

CC1=NCC=C([SiH2]O)C1 < C=C1CC([SiH2]O)=CCN1 < CC1=[NH+]CC=C([SiH2][O-])C1 < C=C1[CH-]C([SiH2]O)=CC[NH2+]1
0.0, 8.1, 41.8, 49.4